Computed activation energies (gas phase, no zero-point energy; machine-learned potential)

Start: C[C@@H](N)[C@H]1OP1
- CC(N)/C=[PH+]/[O-]: barrier 167 ± 2 kJ/mol
- CC(=[NH2+])CP[O-]: barrier 230 ± 2 kJ/mol
- CC(N)C(=O)P: barrier 244 ± 9 kJ/mol
- C=CC1OP1.N: barrier 305 ± 2 kJ/mol

* * *

Start: COC(C)C/C(C)=C(\C)S
- CO[C@@H](C)C[C@H](C)C(C)=S: barrier 200 ± 3 kJ/mol
- C=C(C)C(C)S.C=COC: barrier 270 ± 3 kJ/mol
- C=CC/C(C)=C(\C)S.CO: barrier 297 ± 3 kJ/mol
- C.CO/C=C/C(C)=C(\C)S: barrier 394 ± 9 kJ/mol

* * *

Start: CCC1=NC(=O)OC1
- CCC(C=O)N=C=O: barrier 203 ± 2 kJ/mol
- CC/C(=C/O)N=C=O: barrier 313 ± 2 kJ/mol
- O=C1NC2(CC2)CO1: barrier 345 ± 9 kJ/mol